[3+2] cycloaddition, calculated barrier and reaction energy (gas phase, no zero-point energy; relative to separate molecules; ±1 kcal/mol)

(barrier, reaction energy; kcal/mol)
C=[O+][O-].O=C1C=CC(=O)C(C2CO2)=C1 | O=C1C([C@H]2CO2)=CC(=O)[C@@H]2COO[C@H]12 | -3 | -56
C=[N+](C)[O-].O=C1C=CC(=O)C(B(O)O)=C1 | CN1COC2(C=CC(=O)C(B(O)O)=C2)O1 | 6 | -14
O=C1C=CC(=O)C(OC(F)(F)F)=C1.O=[O+][O-] | O=C1C(OC(F)(F)F)=CC(=O)[C@@H]2OOO[C@H]12 | 8 | -40
C=[N+]=[N-].O=C1C=CC(=O)C(O)=C1 | O=C1C(O)=CC(=O)[C@@H]2N=NC[C@H]12 | 9 | -30
C#[N+][O-].O=C1C=CC(=O)C(OC(F)(F)F)=C1 | O=C1C(OC(F)(F)F)=CC(=O)[C@@H]2C=NO[C@H]12 | 12 | -36
CN=[N+]=[N-].COC1=CC(=O)C=CC1=O | COC1=CC(=O)[C@@H]2[C@@H](N=NN2C)C1=O | 18 | -19